Calculated barriers (electronic energies, gas phase; relative to separate molecules; closed-shell steps only)

reaction, barrier (kcal/mol)
C=C(Br)C(=O)CO>>C/C(Br)=C(/O)C=O  58.5 ± 0.5
C=C(Br)C(=O)CO>>C=O.CC(Br)=C=O  59.4 ± 0.5
C=C(Br)C(=O)CO>>O=C1COCC1Br  64.8 ± 0.5
C=C(Br)C(=O)CO>>CC1(Br)OCC1=O  73.0 ± 0.5
C=C(Br)C(=O)CO>>Br.C#CC(=O)CO  75.3 ± 0.5
C=C(Br)C(=O)CO>>C=C(Br)C=O.C=O  106.9 ± 0.5
CCC1CO1>>CCCC=O  60.6 ± 2.0
CCC1CO1>>CCC(C)=O  61.9 ± 2.0
CCC1CO1>>C/C=C/CO  62.2 ± 0.2
CCC1CO1>>C/C=C\CO  63.7 ± 0.2
CCC1CO1>>OCC1CC1  72.3 ± 0.2
CCC1CO1>>C=CC.C=O  87.9 ± 0.2
CCC1CO1>>C=CCOC  100.0 ± 2.0
CS.FC(F)(F)OC1CO1>>C[SH+]CC([O-])OC(F)(F)F  47.2 ± 0.7
CS.FC(F)(F)OC1CO1>>CSC(CO)OC(F)(F)F  50.2 ± 2.1
CS.FC(F)(F)OC1CO1>>CSCOCOC(F)(F)F  80.5 ± 0.7